Lowest calculated barriers found (gas phase, electronic energies; reactants and products apart; ±0.6 kcal/mol)

From CC(C)(S)CNC#N
- CC1(C)CNC(=N)S1: activation energy 52 kcal/mol; reaction energy -15 kcal/mol
- CC(C)(S)CN=C=N: activation energy 61 kcal/mol; reaction energy +4 kcal/mol
- CC(C)=CNC#N.S: activation energy 73 kcal/mol; reaction energy +20 kcal/mol
- C=NC#N.CC(C)S: activation energy 94 kcal/mol; reaction energy +28 kcal/mol


From C#CC(Cl)CC.FC1=CCOC1
- CCC(Cl)=C=C[C@@H]1COC[C@H]1F: activation energy 33 kcal/mol; reaction energy -31 kcal/mol
- CC[C@@H](Cl)/C=C/[C@@]1(F)C=COC1: activation energy 34 kcal/mol; reaction energy -49 kcal/mol
- C=C([C@@H](Cl)CC)[C@]1(F)C=COC1: activation energy 37 kcal/mol; reaction energy -48 kcal/mol